Computed activation energies (gas phase, electronic energies; closed-shell steps only; ±0.7 kcal/mol)

Start: CO[C@H](CO)C[C@H](O)C#N

| product | barrier (kcal/mol) |
|---|---|
| CO.N#CC(O)C/C=C/O | 69.9 |
| COC(CO)CC=O.[C-]#[NH+] | 70.4 |
| COC(/C=C\C#N)CO.O | 73.8 |
| C=C(CC(O)C#N)OC.O | 76.0 |
| COC[C@@H](O)C[C@H](O)C#N | 86.4 |
| COC(C)CO.N#CC=O | 99.4 |
| C=O.COCCC(O)C#N | 105.2 |